Loss of isocyanic acid: 5 computed examples (gas phase, no zero-point energy; products apart; closed-shell steps only; machine-learned potential)

reaction energy, barrier in kcal/mol
CC1ONC(=O)C1(C)C | CC(C)(C)C=O.N=C=O | -21.1 ± 0.7 | 63.1 ± 2.1
CCC(CC)C(N)=O | CCCCC.N=C=O | 17.6 ± 0.6 | 86.5 ± 0.6
C/C(=C/F)N(N)C(C)C(N)=O | CCN(N)/C(C)=C\F.N=C=O | 18.0 ± 0.8 | 94.2 ± 0.8
C/C(C(N)=O)=C(\O)CCO | C/C=C(\O)CCO.N=C=O | 19.8 ± 0.7 | 69.5 ± 0.7
CCC(=O)NCOC#N | C=NC(=O)CC.N=C=O | 3.2 ± 0.6 | 19.0 ± 0.7